Calculated relative energies of isomers, kcal/mol (gas phase, no zero-point energy; best shapes found)

N=C1C=[S+]C=C1[S-] < S=C/C(S)=C1C=N\1 < S/C=C1/SC12C=N2 < S=CC(=S)C1=CN1
0.0, 35.6 ± 2.1, 47.0 ± 2.1, 57.4 ± 2.1

---

C=C(C=O)C(C=O)CBr < O=CC1=C(CBr)COC1 < C=C(C=O)/C(=C/O)CBr < O=C=C1COCC1CBr < BrC[C@@H]1C2=CO[C@H]1OC2 < BrC[C@@H]1C2=CO[C@@H]1OC2
0.0, 1.9 ± 0.6, 2.8 ± 0.6, 6.4 ± 0.7, 57.1 ± 0.7, 58.0 ± 0.7

---

COC1=C[C@@](C)(O)C[C@H]1C < C=C(OC)C(C)CC(C)=O < CO[C@H]1[C@H]2[C@]1(C)C[C@]2(C)O
0.0, 5.9 ± 0.4, 35.8 ± 0.4

---

C=C(CC)C[SiH2]N < CC/C(=C\N)C[SiH3] < C=C(CC)C(N)[SiH3] < CC[C@@]1(C)N[C@H]1[SiH3]
0.0, 25.7 ± 0.5, 32.1 ± 0.5, 38.7 ± 0.5

---

CN/C(CO)=C(\C)N(C)C < [CH2-]/C(=C(/CO)NC)[NH+](C)C < C[NH2+]/C(=C/O)[C-](C)N(C)C
0.0, 51.5 ± 0.7, 55.8 ± 0.7

---

N=C1CC[C@@H]1[Si@H](O)S < CCC(S)(C#N)[SiH2]O < NC1=C(S[SiH2]O)CC1 < CCC(=N)C(=S)[SiH2]O < N=C1CCC1(S)[SiH2]O < CCC(=N)/C(S)=[SiH]/O
0.0, 11.4 ± 0.6, 14.5 ± 0.6, 22.0 ± 0.6, 27.9 ± 0.6, 37.9 ± 0.6

---

C#CC1(CC)CNC=N1 < C#CC1(CN)CCC=N1 < C=C1N2C=CCC12CN
0.0, 2.3 ± 0.6, 13.5 ± 0.6

---

C=C(O)CC1=CCCN1 < NCCC1=CC=C(O)C1 < CC(=O)CC#CCCN < C=C(O)C/C=C1\CCN1 < C=C(O)CC#CCCN
0.0, 0.4 ± 0.6, 16.6 ± 0.6, 22.3 ± 0.6, 26.7 ± 0.6

---

C=NC(C)CC < C=CC(C)NC < C[C@@H]1[C@@H](C)N1C
0.0, 7.8 ± 0.4, 15.3 ± 0.4

---

[SiH3]CC1CBOC1 < CBO/C=C/C[SiH3] < C=CC([SiH3])OBC < CBOCC1C[SiH2]1 < C=[BH-]/[O+]=C/CC[SiH3]
0.0, 13.1 ± 0.5, 18.9 ± 0.5, 23.2 ± 0.5, 64.4 ± 0.5